Easiest reactions found, calculated (gas phase, electronic energies; products apart)

**CSCOc1no[nH]oo1**
* CSCOC(=O)N=O.N=O, activation energy 7 ± 1 kcal/mol   ΔE -48 ± 2 kcal/mol